Isomers, calculated energies in kcal/mol (gas phase, electronic energies; best shapes found)

isomer,energy
O=C1CCC(=O)N=C(Br)C1,0.0
O=C1CC=C(CO)C(Br)=N1,10.7 ± 0.7
C=C/C(CO)=C(/Br)N=C=O,20.1 ± 0.7
O=C1CCC2(CO2)C(Br)=N1,24.4 ± 0.7
OC1=CCC2(CO2)C(Br)=N1,34.1 ± 0.7
C=C[C@@]1([C@H](Br)N=C=O)CO1,35.3 ± 0.7
Br[C@@H]1N=C2O[C@@H]2C[C@]12CO2,78.5 ± 0.7
BrC1=C2CCC(=N1)OCO2,101.3 ± 2.1

---

isomer,energy
CCC(C=O)PC,0.0
CPC1CCOC1,6.6 ± 0.5
C=C(CCO)PC,15.3 ± 0.5
C=CC(CO)PC,15.4 ± 0.5
CCOC/C=P/C,22.0 ± 0.5
COCC/C=P/C,23.2 ± 0.5

---

isomer,energy
CC/C=C(\C)C(=O)O,0.0
CCCC1(C)OC1=O,25.0 ± 0.3
C/C=C\C(C)=C(O)O,25.7 ± 0.3

---

isomer,energy
CC(C)(C)C1(O)CCC(=N)S1,0.0
CCC(=N)SC(=O)C(C)(C)C,3.7 ± 0.8
C/C=C1/NOC(C(C)(C)C)S1,51.2 ± 0.8